Lowest calculated barriers found (electronic energies, gas phase; products apart; closed-shell steps only)

From OC12C=C1CC=C2Br

| product | barrier (kJ/mol) | reaction energy (kJ/mol) |
|---|---|---|
| C=C1CC=C(Br)C1=O | 76 ± 3 | -273 ± 2 |
| O=C1C=CCC=C1Br | 252 ± 3 | -295 ± 2 |

From C=CCC1(C)N[SiH2]NO1

| product | barrier (kJ/mol) | reaction energy (kJ/mol) |
|---|---|---|
| C=CC/C(C)=[NH+]\[SiH2]N[O-] | 202 ± 9 | +198 ± 9 |
| C=CC.CC1=N[SiH2]NO1 | 204 ± 3 | +35 ± 3 |
| C[C@H]1C[C@]2(C)ON[SiH2]N12 | 306 ± 3 | +16 ± 3 |
| C.C=CCC1=N[SiH2]NO1 | 381 ± 3 | +32 ± 3 |

From C1=C2CN=C(C2)SN1

| product | barrier (kJ/mol) | reaction energy (kJ/mol) |
|---|---|---|
| C=NC12CC1=CNS2 | 142 ± 2 | -24 ± 3 |

From CSC1=C(N=O)C1

| product | barrier (kJ/mol) | reaction energy (kJ/mol) |
|---|---|---|
| CO/N=C1/CC1=S | 259 ± 2 | -32 ± 2 |